Calculated relative energies of isomers, kcal/mol (gas phase, electronic energies; best shapes found; from a machine-learned potential, ±0.5 kcal/mol)

isomer,energy
CC1(C(=N)CO)CCN1,0.0
C[C@@]1([C@H](N)C=O)CCN1,1.1
C[C@@]1([C@@]2(N)CO2)CCN1,14.5

---

isomer,energy
CC1(C)CCNC1,0.0
C/C=N/CC(C)C,6.2
C=CNC(C)CC,10.9
C=CNCC(C)C,11.5
CC1NCC1(C)C,16.1

---

isomer,energy
CB1C=CCCO1,0.0
CB1CC=CCO1,1.8
CB1OC[C@@H]2C[C@H]12,8.7
C=BOCC1CC1,60.3

---

isomer,energy
CC(C)CCOC=O,0.0
CCC(C)COC=O,0.2
OCCC1CCOC1,16.9
CC1CCOCOC1,17.0
C=C(C)CCOCO,25.6
C=CC(C)COCO,27.6